Lowest calculated barriers found (gas phase, no zero-point energy; products apart; closed-shell steps only; machine-learned potential)

**CC(C)(C)C1CC=CCC1**
1. C=CC(C)(C)C.C=CC=C; barrier 286 ± 2 kJ/mol   ΔE +175 ± 2 kJ/mol  (retro-[4+2] cycloaddition)
2. C=CCC/C=C/C(C)(C)C; barrier 383 ± 9 kJ/mol   ΔE +84 ± 2 kJ/mol
3. C=C/C=C/CCC(C)(C)C; barrier 386 ± 9 kJ/mol   ΔE +69 ± 2 kJ/mol
4. C=C/C=C\C(C)C(C)(C)C; barrier 402 ± 9 kJ/mol   ΔE +73 ± 2 kJ/mol
**CO[C@@H]1C=CCC[C@@H]1B(O)O**
1. C1=CCCC=C1.COB(O)O; barrier 160 ± 3 kJ/mol   ΔE -50 ± 3 kJ/mol
2. C=O.OB(O)C1C=CCCC1; barrier 235 ± 3 kJ/mol   ΔE +53 ± 3 kJ/mol  (loss of formaldehyde)
3. CO.OB(O)C1C=C=CCC1; barrier 377 ± 3 kJ/mol   ΔE +254 ± 3 kJ/mol  (loss of methanol)
4. CO/C=C\CC/C=C/B(O)O; barrier 394 ± 9 kJ/mol   ΔE +88 ± 3 kJ/mol